Calculated reactions and barriers (electronic energies, gas phase; relative to separate molecules)

CC[BH:1][C:2](=S)[N:3]=O>>CC[BH-:1]([C:2]#[S+])[N:3]=O
broken C2–N3; formed B1–N3
activation energy 31 ± 9 kJ/mol, ΔE -21 ± 3 kJ/mol

CC[BH:1][C:2](=S)N=[O:3]>>CC[BH:1][O:3]N=[C:2]=S
broken B1–C2; formed B1–O3
activation energy 38 ± 9 kJ/mol, ΔE -201 ± 2 kJ/mol

CC[BH:1]C(=[S:2])[N:3]=[O:4]>>CC[B:1](C1=[N:3][S:2]1)[OH:4]
broken B1–H5, N3–O4; formed B1–O4, S2–N3, O4–H5
activation energy 168 ± 9 kJ/mol, ΔE -328 ± 2 kJ/mol

FC[C:3]#CN=[S:4].OC1(F)O[C:2]1=[CH2:1]>>O[C@@]1(F)O[C@@:2]12[CH2:1][S:4]N=C=[C:3]2CF
formed C1–S4, C2–C3
activation energy 44 ± 9 kJ/mol, ΔE -235 ± 9 kJ/mol

FC[C:3]#CN=[S:4].OC1(F)O[C:2]1=[CH2:1]>>O[C@@]1(F)O[C@:2]12[CH2:1][C:3](CF)=C=N[S:4]2
formed C1–C3, C2–S4
activation energy 46 ± 9 kJ/mol, ΔE -240 ± 9 kJ/mol

C=C1[O:1][C:2]1(O)F.FC[C:3]#CN=[S:4]>>C=C1[O:1][S:4]N=C=[C:3](CF)[C:2]1(O)F
broken O1–C2; formed O1–S4, C2–C3
activation energy 67 ± 9 kJ/mol, ΔE -245 ± 9 kJ/mol

C=C1OC1(F)[OH:1].FC[C:2]#CN=[S:3]>>C=C1OC1(F)[O:1][S:3]N=C=[CH:2]CF
broken O1–H4; formed O1–S3, H4–C2
activation energy 140 ± 9 kJ/mol, ΔE -154 ± 9 kJ/mol

C=N/C([NH2:3])=[CH:4]\C.CC(=N)C[CH:1]=[O:2]>>C=NC(=[NH:3])[CH:4](C)[O:2][CH2:1]CC(C)=N
broken N3–H5; formed C1–H5, O2–C4
activation energy 178 ± 4 kJ/mol, ΔE -58 ± 4 kJ/mol

C=N/C(=C\C)[NH2:3].C[C:1](CC=O)=[NH:2]>>C=N/C(=C\C)[NH:3][C:1](C)(CC=O)[NH2:2]
broken N3–H4; formed C1–N3, N2–H4
activation energy 180 ± 4 kJ/mol, ΔE -58 ± 4 kJ/mol